Calculated reactions, lowest barriers found (electronic energies, gas phase; products apart; closed-shell steps only; machine-learned potential)

{"reactant": "CCP1CS[C@]1(C)[C@H](C)O", "reactions_kj_mol": [{"product": "C=PCC.CC(=S)C(C)O", "barrier": 232, "reaction_energy": 127, "error": 9, "type": "retro-[2+2] cycloaddition"}, {"product": "C.CCP1CSC1(C)C=O", "barrier": 375, "reaction_energy": 48, "error": 3, "type": "loss of methane"}]}

{"reactant": "C=C(C)/C=C(\\C)NNC", "reactions_kj_mol": [{"product": "C=C(C=C(C)C)NNC", "barrier": 157, "reaction_energy": 1, "error": 3, "type": "[1,5] hydrogen shift"}, {"product": "C=C(C)CC(C)=N.C=N", "barrier": 165, "reaction_energy": -31, "error": 3}, {"product": "C=C(C)C/C(C)=N/NC", "barrier": 230, "reaction_energy": -41, "error": 3, "type": "[1,3] hydrogen shift"}]}